Calculated start, saddle point and product (gas phase, electronic energies; machine-learned potential, ±2 kJ/mol)

CC(=O)SCC(N)=O → CC(=O)SCC(=N)O ([1,3] hydrogen shift)

Reactant (Å):
C -0.269 1.696 2.124
C 0.207 0.696 1.107
O 1.253 0.818 0.505
S -0.898 -0.658 0.877
C 0.028 -1.630 -0.331
C -0.259 -1.193 -1.757
N 0.468 -0.126 -2.169
O -1.068 -1.774 -2.453
H -1.224 1.416 2.561
H 0.484 1.776 2.905
H -0.357 2.665 1.637
H -0.306 -2.656 -0.216
H 1.083 -1.538 -0.080
H 0.260 0.265 -3.069
H 1.036 0.381 -1.511

Transition state (Å), 202 kJ/mol above it:
C -0.277 1.661 2.192
C 0.228 0.664 1.186
O 1.298 0.755 0.634
S -0.908 -0.663 0.880
C 0.057 -1.584 -0.337
C -0.091 -0.995 -1.700
N 0.534 0.016 -2.226
O -0.925 -1.448 -2.570
H -1.233 1.366 2.619
H 0.466 1.764 2.981
H -0.382 2.624 1.696
H -0.325 -2.600 -0.332
H 1.096 -1.562 -0.017
H -0.321 -0.424 -3.143
H 1.221 0.565 -1.731

Product (Å), at 57 kJ/mol:
C -0.348 1.672 2.222
C 0.225 0.708 1.220
O 1.330 0.818 0.747
S -0.884 -0.611 0.800
C 0.159 -1.477 -0.396
C 0.058 -0.864 -1.762
N 0.797 0.025 -2.274
O -0.985 -1.374 -2.453
H -1.305 1.337 2.613
H 0.366 1.791 3.034
H -0.472 2.637 1.734
H -0.188 -2.507 -0.418
H 1.181 -1.428 -0.029
H -1.000 -0.904 -3.295
H 1.509 0.316 -1.612

Changing bonds at start, saddle and product (Å; atoms numbered as listed): N7–H14 1.00, 1.33, 2.27; O8–H14 2.51, 1.32, 0.96